Isomers by computed energy, kJ/mol (gas phase, no zero-point energy; best shapes found; from a machine-learned potential, ±2 kJ/mol)

isomer,energy
C=C(CC)C(=C)/C(CF)=N/O,0
C=C(CC)C(=C)C(CF)N=O,76
C=C(CC)[C@]1(C)/C(=N/O)[C@H]1F,96

---

isomer,energy
CN1CCCCC1=O,0
CC1CCN(C=O)C1,22
C=CCCN(C)C=O,100
CN1CC=CCC1O,115
C=C1CCN(C)C1O,127
CN1CC=CCOC1,185

---

isomer,energy
C[C@H]1SCO[C@@H]1S,0
CC(C=O)SCS,13
CCSCOC=S,37
CC(C=S)SCO,43
C/C=C(\S)OCS,77

---

isomer,energy
N#CCN(C=O)CC=O,0
N#CCN(C=O)/C=C/O,33
O=CN1C=C=NC(O)C1,184

---

isomer,energy
CN(C=O)CS,0
C/N=C/OCS,73
CO/C=N/CS,80
C[NH+](C=O)C[S-],169
C/[N+](=C\O)C[S-],173

---

isomer,energy
C#CCCN(C=O)CC(=C)C,0
C#CCCN(C=O)C/C=C/C,7
C#CCCN(C=O)CCC=C,20
C#CCCN(C=O)CC1CC1,41
C1=CCN(CC2CC2)COC=1,180